Computed reactions, easiest found (gas phase, no zero-point energy; relative to separate molecules; products apart, ions in contact; closed-shell steps only)

reaction, reaction energy, barrier (kJ/mol)
C=CC(Cl)(C=O)PC >> C=CC(C=O)=[PH](C)Cl  -32 ± 2  176 ± 9
C=CC(Cl)(C=O)PC >> C=C[C@]1(Cl)[C@@H](O)P1C  36 ± 2  208 ± 3
C=CC(Cl)(C=O)PC >> C=C/C(Cl)=P\C.C=O  104 ± 2  232 ± 2
C=CC(Cl)(C=O)PC >> CPC1OCC=C1Cl  1 ± 2  250 ± 3
C=CC(Cl)(C=O)PC >> C=C/C(Cl)=P/C.C=O  110 ± 2  251 ± 2
C1=CNCN=1.C=C=C1CNS1 >> C=C1[C@H]2NCN=C2[C@@]12CNS2  -300 ± 3  -11 ± 3
C1=CNCN=1.C=C=C1CNS1 >> C=C(C1=CNS1)C1C=NCN1  -411 ± 3  19 ± 3
CCSN(C)CC >> CC=S.CCNC  58 ± 2  225 ± 2
CCSN(C)CC >> C=C.CCSNC  92 ± 2  305 ± 2
CCSN(C)CC >> C=C.CCN(C)S  110 ± 2  330 ± 2
CC/C([SiH3])=C\N >> C/C=C(\[SiH3])C=N.[H][H]  134 ± 2  268 ± 2
CC/C([SiH3])=C\N >> CCC([SiH3])C=N  11 ± 2  294 ± 2
CC/C([SiH3])=C\N >> C.C=C([SiH3])C=N  76 ± 2  296 ± 2
CC/C([SiH3])=C\N >> CCC1=C(N)[SiH2]1.[H][H]  193 ± 2  399 ± 2
C=C(N)SC.CSSS >> CSSSCC(N)SC  -85 ± 3  248 ± 3
C#COC1CO1.C=C(O)C(F)F >> C=C(CC(O)=C(F)F)OC1CO1  -184 ± 4  137 ± 4
C=C(C)C(N)(N)Cl >> C=C(C)C(N)=[NH2+].[Cl-]  -56 ± 2  27 ± 2
C=C(C)C(N)(N)Cl >> C=C(C)C(=N)N.Cl  23 ± 2  224 ± 2
C[C@H](Cl)[C@H]1OCN(C)NC1=O >> C[C@H](Cl)[C@H]1OCN(C)N=C1O  35 ± 3  204 ± 3
C[C@H](Cl)[C@H]1OCN(C)NC1=O >> C=NCO[C@@H](C(=N)O)[C@H](C)Cl  11 ± 3  263 ± 3
C[C@H](Cl)[C@H]1OCN(C)NC1=O >> C/N=C\O[C@@H](C(=N)O)[C@H](C)Cl  -29 ± 3  320 ± 3
C[C@H](Cl)[C@H]1OCN(C)NC1=O >> C=NCO[C@@H](C(N)=O)[C@H](C)Cl  -49 ± 3  363 ± 3
C#CC(C)(N=O)C(C)=O >> C#CC(=C)C(C)=O.N=O  96 ± 3  157 ± 3
C#CC(C)(N=O)C(C)=O >> CC(=O)C=C=C(C)N=O  -43 ± 3  194 ± 3
C#CC(C)(N=O)C(C)=O >> C=C=C(C)N=O.C=C=O  84 ± 3  256 ± 3
C#CC(C)(N=O)C(C)=O >> CC(=O)C1(C)C=C1N=O  75 ± 3  270 ± 9
C#CC(C)(N=O)C(C)=O >> C#CC(CN=O)C(C)=O  0 ± 3  276 ± 9
C#CC(C)(N=O)C(C)=O >> C#CC(C)(N=O)C(=C)O  50 ± 3  297 ± 3
C=CC(C)PCC(=C)C >> C=C1CCCC(C)PC1  -63 ± 3  182 ± 3
C/N=C\SC(CCl)C1CC1 >> C=C(S/C=N\C)C1CC1.Cl  72 ± 3  256 ± 3
C/N=C\SC(CCl)C1CC1 >> C=NC=S.ClCCC1CC1  90 ± 3  285 ± 3
C/N=C\SC(CCl)C1CC1 >> C=CCC(CCl)S/C=N\C  -24 ± 3  310 ± 9
C/N=C\SC(CCl)C1CC1 >> C/N=C\CCl.S=CC1CC1  108 ± 3  444 ± 3
CO[C@H](Cl)[C@](C)(C#CN)CN >> CO[C@H](Cl)[C@](C)(C#C[NH-])C[NH3+]  155 ± 3  159 ± 3
CO[C@H](Cl)[C@](C)(C#CN)CN >> C.CC(C#CN)(CN)C(=O)Cl  -28 ± 3  359 ± 9